[1,3] hydrogen shift, calculated (electronic energies, gas phase; closed-shell steps only; ±0.5 kcal/mol)

(barrier, reaction energy; kcal/mol)
C[C@H]1CCOC(=S)[C@@H]1C → CC1=C(S)OCCC1C: 60.2, 6.6
C=C(C)COB(O)O → CC(C)=COB(O)O: 77.0, -6.7
NCCOB(O)O → [NH3+]C[CH-]OB(O)O: 69.9, 65.2
O=[N+]([O-])COB(O)O → [O-]/[N+](O)=C\OB(O)O: 65.1, 10.2
O=C1CC(=O)C1=C=CP → O=C1CC(=O)C1=CC=P: 41.4, -15.6
N#[N+]CC(N)=O → N#[N+]/C=C(\N)O: 43.1, -3.1
C[C@H](F)[C@@H]1NC1=O → C[C@H](F)[C@@H]1N=C1O: 71.3, 8.5
NOC(=C=O)CO → NO/C(C=O)=C\O: 48.2, -17.2
SC1=CCCNN1 → [S-]C1=CCCN[NH2+]1: 34.9, 16.9
N#CCC([O-])CN → N#CCC(O)[CH-]N: 48.6, 34.9
CC/C(=C\N)NNCF → CC/C(CN)=N\NCF: 56.4, -7.3
CC(/C(=N/O)C(=O)Br)=C(\N)O → C/C(=C(\N)O)C(N=O)C(=O)Br: 81.1, 22.2
CC(=O)C[N+]#N → C=C(O)C[N+]#N: 74.2, 6.0
CC(C=O)NS → C/C(=C\O)NS: 74.5, 8.3
C=C(O)C(=C)C(N)=O → C=C(C(C)=O)C(N)=O: 58.9, -12.1